Calculated reactions, lowest barriers found (gas phase, electronic energies; products apart; closed-shell steps only)

reactant: N[C@]12C[C@H]1OC(=O)O2
product: C=CC(N)=O.O=C=O
reaction energy: -32.7 ± 0.6 kcal/mol
barrier: 41.2 ± 0.6 kcal/mol

reactant: N[C@]12C[C@H]1OC(=O)O2
product: C=C(N)C=O.O=C=O
reaction energy: -20.2 ± 0.6 kcal/mol
barrier: 45.4 ± 0.6 kcal/mol

reactant: N[C@]12C[C@H]1OC(=O)O2
product: N=C1CCOC(=O)O1
reaction energy: -15.7 ± 0.6 kcal/mol
barrier: 81.1 ± 2.1 kcal/mol

reactant: CCC(=O)C(F)(CC)CO
product: C=O.CC/C(O)=C(\F)CC
reaction energy: 36.8 ± 0.7 kcal/mol
barrier: 43.7 ± 0.7 kcal/mol

reactant: CCC(=O)C(F)(CC)CO
product: CC[C@]1(F)CO[C@@]1(O)CC
reaction energy: 13.2 ± 0.7 kcal/mol
barrier: 51.1 ± 0.7 kcal/mol

reactant: CCC(=O)C(F)(CC)CO
product: CCC(=O)/C(=C\O)CC.F
reaction energy: 2.6 ± 0.7 kcal/mol
barrier: 63.6 ± 0.7 kcal/mol

reactant: CCC(=O)C(F)(CC)CO
product: C/C=C(\O)C(F)(CC)CO
reaction energy: 11.1 ± 0.7 kcal/mol
barrier: 78.6 ± 0.7 kcal/mol

reactant: CCC(=O)C(F)(CC)CO
product: C=O.CCC(=O)C(F)CC
reaction energy: 23.1 ± 0.7 kcal/mol
barrier: 99.0 ± 0.7 kcal/mol

reactant: C/C=C1\C(O)=CON1C
product: C/C=C1/N(C)C1(O)C=O
reaction energy: -13.8 ± 0.7 kcal/mol
barrier: 26.9 ± 2.1 kcal/mol

reactant: C/C=C1\C(O)=CON1C
product: C/C=C(/NC)C(=O)C=O
reaction energy: -37.9 ± 0.6 kcal/mol
barrier: 30.1 ± 2.2 kcal/mol

reactant: C/C=C1\C(O)=CON1C
product: C=CC1=C(O)CON1C
reaction energy: 3.2 ± 0.6 kcal/mol
barrier: 85.7 ± 0.7 kcal/mol

reactant: CCC1CN(C)N(C)C1
product: C=NCC(CC)CNC
reaction energy: -8.2 ± 0.6 kcal/mol
barrier: 63.9 ± 0.6 kcal/mol

reactant: CCC1CN(C)N(C)C1
product: C=NN(C)CC(C)CC
reaction energy: 2.5 ± 0.6 kcal/mol
barrier: 70.6 ± 2.1 kcal/mol